CC(=N)c1ccc(F)cc1 with 5 partners: lowest calculated barriers found (gas phase, electronic energies; reactants and products apart; ±4 kJ/mol)

| partner | products | barrier (kJ/mol) | reaction energy (kJ/mol) |
|---|---|---|---|
| formonitrile oxide | CC(=N)[C@@]12C=CC(F)=C[C@@H]1ON=C2 | 104 | -34 |
| hydrogen sulfide | CC(N)(S)c1ccc(F)cc1 | 110 | -48 |
| 2-methoxybutadiene | COC1=CC[C@@H]2C(F)=CC=C(C(C)=N)[C@@H]2C1 | 162 | -29 |
| hydrogen bromide | CC(=N)[C@H]1C=C[C@](F)(Br)C=C1 | 174 | +74 |
| formic acid | C/C(=N\C=O)c1ccc(F)cc1.O | 181 | +25 |